Calculated start, saddle point and product (gas phase, electronic energies; ±3 kJ/mol)

C#COC(=C=C)C1NO1 → O=C=CCC#CC1NO1 ([3,3] sigmatropic shift)

Reactant (Å):
C -3.087 0.403 1.042
C -1.995 0.822 0.766
O -0.824 1.321 0.474
C 0.145 0.413 0.019
C -0.052 -0.868 -0.125
C -0.201 -2.157 -0.261
C 1.409 1.135 -0.259
N 2.498 0.372 -0.776
O 2.489 0.947 0.610
H -4.052 0.049 1.293
H 0.026 -2.830 0.554
H -0.552 -2.584 -1.192
H 1.266 2.159 -0.590
H 3.100 1.019 -1.286

Transition state (Å), 84 kJ/mol above it:
C -2.535 -0.318 0.758
C -1.815 0.694 0.677
O -0.765 1.316 0.427
C 0.468 0.262 -0.111
C 0.066 -0.937 -0.163
C -0.984 -1.758 0.056
C 1.610 1.150 -0.321
N 2.800 0.555 -0.849
O 2.692 1.056 0.559
H -3.454 -0.800 0.992
H -1.007 -2.361 0.954
H -1.565 -2.117 -0.783
H 1.341 2.159 -0.611
H 3.319 1.301 -1.314

Product (Å), at -174 kJ/mol:
C -2.486 -0.374 0.713
C -2.316 0.924 0.834
O -2.177 2.072 0.942
C 0.879 0.023 -0.238
C -0.136 -0.588 -0.020
C -1.379 -1.300 0.264
C 2.076 0.786 -0.501
N 3.200 0.093 -1.071
O 3.177 0.596 0.338
H -3.462 -0.761 0.956
H -1.186 -2.049 1.033
H -1.688 -1.838 -0.633
H 1.906 1.817 -0.798
H 3.763 0.798 -1.550

Changing bonds at start, saddle and product (Å; atoms numbered as listed): O3–C4 1.40, 1.71, 3.86; C1–C6 4.07, 2.23, 1.51